Partners for O=S(=O)(Cl)CB(O)O: lowest computed barriers found (electronic energies, gas phase; relative to separate molecules; products apart, ions in contact; closed-shell steps only; machine-learned potential)

| partner | products | barrier (kcal/mol) | reaction energy (kcal/mol) |
|---|---|---|---|
| dimethylborane | CB(C)O[SH](=O)(Cl)CB(O)O | 27.2 ± 0.8 | -1.4 ± 0.8 |
| hydrogen bromide | O=S(=O)(Cl)C[B-](O)([OH2+])Br | 27.5 ± 0.6 | 4.1 ± 0.6 |
| hydrogen chloride | O=S(=O)(Cl)C[B-](O)([OH2+])Cl | 27.8 ± 0.6 | 3.7 ± 0.6 |
| hydroxylamine | C=S(=O)(Cl)O[B-](O)(O)[NH2+]O | 37.9 ± 0.7 | 6.5 ± 0.7 |
| hydrogen cyanide | C=S(=O)(Cl)O/C=N\B(O)O | 39.9 ± 0.7 | 34.1 ± 0.7 |
| aniline | [Cl-].[NH2+]=C1C=CC=CC1S(=O)(=O)CB(O)O | 40.6 ± 2.3 | 14.8 ± 1.1 |
| methanethiol | CSS(=O)(=O)CB(O)O.Cl | 43.5 ± 0.7 | -2.8 ± 0.7 |
| methyl vinyl ether | COC(C)OS(=O)(Cl)=CB(O)O | 47.5 ± 0.9 | 21.9 ± 0.8 |
| methanol | C[O+]=S(=O)(O)C[B-](O)(O)Cl | 56.9 ± 0.7 | 20.6 ± 0.7 |
| nitrone | C=NC.O=S1(Cl)(CB(O)O)OO1 | 70.3 ± 0.9 | 67.4 ± 0.8 |
| trimethylphosphine | CP(C)CB(O)O.CS(=O)(=O)Cl | 70.5 ± 0.8 | 4.7 ± 0.8 |